Isomers, calculated energies in kcal/mol (electronic energies, gas phase; best shapes found; machine-learned potential, ±0.8 kcal/mol)

C[C@]1(Cl)NCO[C@@](N)(SN)O1  0.0
C=C(Cl)NCOC(N)(O)SN  14.2
C=C(Cl)OC(N)(OCN)SN  26.1